Computed reactions, easiest found (gas phase, no zero-point energy; reactants and products apart; closed-shell steps only)

Start: C=NC#CNN.N=CCC(N)Br
1. NNC1=C=NCN[C@H]1C[C@@H](N)Br; activation energy 49 ± 4 kJ/mol, reaction energy -93 ± 4 kJ/mol
2. NNC1=C=NCN[C@H]1C[C@H](N)Br; activation energy 64 ± 4 kJ/mol, reaction energy -97 ± 4 kJ/mol

* * *

Start: CC(C)(O)C(C)(C)C(=O)C[SiH3]
1. CC(C)=C(O)C[SiH3].CC(C)=O; activation energy 150 ± 3 kJ/mol, reaction energy 89 ± 3 kJ/mol
2. CC(=O)C(C)(C)C(C)(C)O[SiH3]; activation energy 195 ± 3 kJ/mol, reaction energy -81 ± 3 kJ/mol
3. CC1(C)OC(O)(C[SiH3])C1(C)C; activation energy 205 ± 3 kJ/mol, reaction energy 45 ± 3 kJ/mol
4. CC(C)(O)C(C)(C)/C(O)=C/[SiH3]; activation energy 258 ± 3 kJ/mol, reaction energy 50 ± 3 kJ/mol
5. C=C(C)C(C)(C)C(=O)C[SiH3].O; activation energy 292 ± 3 kJ/mol, reaction energy 63 ± 3 kJ/mol
6. C.CC(=O)C(C)(C)C(=O)C[SiH3]; activation energy 367 ± 3 kJ/mol, reaction energy 32 ± 3 kJ/mol

* * *

Start: COCC(N)=C(C)C
1. C=C(N)C(C)C.C=O; activation energy 212 ± 2 kJ/mol, reaction energy 40 ± 2 kJ/mol
2. C=C(C)C(=N)COC.[H][H]; activation energy 282 ± 2 kJ/mol, reaction energy 125 ± 2 kJ/mol
3. CO/C=C(/[NH3+])[C-](C)C; activation energy 318 ± 2 kJ/mol, reaction energy 295 ± 2 kJ/mol
4. CC(C)(C)C(=[NH2+])C[O-]; activation energy 327 ± 2 kJ/mol, reaction energy 125 ± 2 kJ/mol

* * *

Start: CS[C@H](C)C[C@@H](N)SN
1. C=CCC(N)SN.CS; activation energy 301 ± 3 kJ/mol, reaction energy 104 ± 3 kJ/mol
2. C/C=C/C(N)SN.CS; activation energy 310 ± 3 kJ/mol, reaction energy 107 ± 3 kJ/mol
3. CSC(C)/C=C\SN.N; activation energy 318 ± 3 kJ/mol, reaction energy 66 ± 3 kJ/mol

* * *

Start: CC/C(C#CO)=N/C(C)Br
1. C/C=N/C(=C=C(O)Br)CC; activation energy 76 ± 3 kJ/mol, reaction energy -14 ± 3 kJ/mol
2. CCC(=C=CO)/N=C(/C)Br; activation energy 162 ± 3 kJ/mol, reaction energy -42 ± 3 kJ/mol
3. C=C.CC(Br)N=C=C=CO; activation energy 231 ± 3 kJ/mol, reaction energy 104 ± 3 kJ/mol
4. CCC(=C=C(C)O)/N=C/Br; activation energy 299 ± 3 kJ/mol, reaction energy -27 ± 3 kJ/mol
5. CCC(=C=C(C)O)/N=C\Br; activation energy 304 ± 3 kJ/mol, reaction energy -38 ± 3 kJ/mol

* * *

Start: CSC1(F)CNS1
1. CC1(F)CNSS1; activation energy 294 ± 3 kJ/mol, reaction energy -116 ± 2 kJ/mol

* * *

Start: C=C(N)NC(=C)O
1. C=C([O-])/[NH+]=C(\C)N; activation energy 80 ± 2 kJ/mol, reaction energy 25 ± 2 kJ/mol
2. C=C=O.CC(=N)N; activation energy 124 ± 2 kJ/mol, reaction energy 18 ± 2 kJ/mol
3. C=C(N)NC(C)=O; activation energy 187 ± 2 kJ/mol, reaction energy -102 ± 2 kJ/mol
4. C=C(O)/N=C(/C)N; activation energy 217 ± 2 kJ/mol, reaction energy -55 ± 2 kJ/mol
5. C=C(O)NC(C)=N; activation energy 249 ± 2 kJ/mol, reaction energy -60 ± 2 kJ/mol

* * *

Start: C/N=C(\C)CC(C)S
1. C=C(C)NC.CC=S; activation energy 122 ± 2 kJ/mol, reaction energy 101 ± 2 kJ/mol
2. C=C(C)NC.C=CS; activation energy 249 ± 2 kJ/mol, reaction energy 113 ± 2 kJ/mol
3. C=CC/C(C)=N/C.S; activation energy 288 ± 3 kJ/mol, reaction energy 94 ± 2 kJ/mol
4. C.C/N=C1/CC(C)S1; activation energy 344 ± 2 kJ/mol, reaction energy 36 ± 2 kJ/mol
5. C.C/N=C(\C)CC=S; activation energy 374 ± 9 kJ/mol, reaction energy 85 ± 2 kJ/mol